Calculated reactions (gas phase, no zero-point energy; relative to separate molecules; ±2 kJ/mol)

N.O=CC1C=CCC1

| product | barrier (kJ/mol) | kind |
|---|---|---|
| N[C@H](O)[C@@H]1C=CCC1 | 133 | addition |
| N[C@H]1CC[C@H](C=O)C1 | 219 | addition |
| N[C@H]1CCC[C@@H]1C=O | 245 | addition |
| C1=CCCC1.NC=O | 290 |  |

COCC1C=CCC1.[SiH4]

| product | barrier (kJ/mol) | kind |
|---|---|---|
| COC[C@H]1CC[C@@H]([SiH3])C1 | 216 | addition |
| COC[C@H]1CCC[C@@H]1[SiH3] | 221 | addition |
| COC[C@H]1CC[C@H]([SiH3])C1 | 225 | addition |
| COCC1C=C([SiH3])CC1.[H][H] | 324 |  |

CSC(N)(F)/C=C\N

| product | barrier (kJ/mol) | kind |
|---|---|---|
| CS/C(N)=C/C=N.F | 70 | loss of hydrogen fluoride |
| CSC(=N)/C=C\N.F | 127 | loss of hydrogen fluoride |
| CS.N=C/C=C(\N)F | 139 | loss of methanethiol |
| CS/C(F)=C/C=N.N | 183 | loss of ammonia |